Calculated reactions, lowest barriers found (gas phase, electronic energies; products apart; closed-shell steps only)

Reactions of CC(O)c1ccc(N)cc1

| product | reaction energy (kcal/mol) | barrier (kcal/mol) | kind |
|---|---|---|---|
| CC(O)C1=CCC(=N)C=C1 | 27.3 ± 0.7 | 81.6 ± 0.7 | hydrogen shift |
| C.Nc1ccc(C=O)cc1 | 6.7 ± 0.7 | 88.0 ± 0.7 | loss of methane |
| C[C@H](O)C1=C[C@@H]2N[C@@H]2C=C1 | 43.8 ± 0.7 | 89.2 ± 2.2 |  |

---

Reactions of C=C1O[C@H](C)[C@H]2CS[C@@H]12

| product | reaction energy (kcal/mol) | barrier (kcal/mol) | kind |
|---|---|---|---|
| C=C[C@H]1CS[C@H]1C(C)=O | 2.1 ± 0.6 | 53.3 ± 0.6 |  |
| C=C1OC(C)[C-]2C[SH+]C12 | 84.2 ± 0.6 | 85.3 ± 0.6 | hydrogen shift |

---

Reactions of C=CO/C(=C/C(=O)C#N)CC

| product | reaction energy (kcal/mol) | barrier (kcal/mol) | kind |
|---|---|---|---|
| CC=C=CC(=O)C#N.CC=O | 21.0 ± 0.8 | 62.5 ± 0.8 | loss of acetaldehyde |
| C#C.CCC(=O)CC(=O)C#N | 27.2 ± 0.8 | 66.1 ± 0.8 | loss of acetylene |
| C=COC(=C)/C=C(/C#N)OC | 23.1 ± 0.8 | 76.6 ± 0.8 | [1,5] shift of a group |
| C#C.CC/C(O)=C\C(=O)C#N | 29.6 ± 0.8 | 81.7 ± 0.8 | loss of acetylene |
| C=C=O.CC/C=C\C(=O)C#N | 12.5 ± 0.8 | 89.9 ± 0.8 | loss of ketene |